N/C=C/CCl with 5 partners: lowest computed barriers found (gas phase, electronic energies; relative to separate molecules; ±0.7 kcal/mol)

formaldehyde oxide: OOCN/C=C/CCl, barrier -5 kcal/mol, ΔE -51 kcal/mol
nitrone: CN1C[C@@H](CCl)[C@H](N)O1, barrier 15 kcal/mol, ΔE -34 kcal/mol
isoprene: CC1=CC[C@@H](CCl)[C@H](N)C1, barrier 24 kcal/mol, ΔE -41 kcal/mol
1-methoxybutadiene: CO[C@@H]1C=CC[C@@H](N)[C@@H]1CCl, barrier 29 kcal/mol, ΔE -36 kcal/mol
2-methoxybutadiene: C=C(OC)[C@@H](C)[C@@H](N)/C=C\Cl, barrier 35 kcal/mol, ΔE -18 kcal/mol